Calculated reaction energies (gas phase, no zero-point energy; relative to the pair in contact; products in contact; ±0.5 kcal/mol)

Reactant: CO.CS#CN=[N-]
Product: C=S=CN=[N-].CO
Reaction energy: 20.0 kcal/mol

Reactant: CO.CS#CN=[N-]
Product: CO[C-]=[N+]=[N-].CS
Reaction energy: 27.2 kcal/mol